Loss of ammonia, calculated barrier and reaction energy (gas phase, electronic energies; products apart; closed-shell steps only; from a machine-learned potential, ±0.6 kcal/mol)

(barrier, reaction energy; kcal/mol)
NCCC/C(N)=N/CO | N.OC/N=C1/CCCN1 | 58 | 1
CO/C(CN)=C(\N)Cl | C=C(OC)C(=N)Cl.N | 67 | 4
CC(N)C(=O)OCN | C=CC(=O)OCN.N | 73 | 17
CCO[C@](C)(F)[C@](C)(N)O | C=C(O)C(C)(F)OCC.N | 73 | 21
C#C[C@]1(N)CC[C@H]1O | C#CC1=CCC1O.N | 74 | 20
NC1CCC(Cl)=C1CF | FCC1=C(Cl)CC=C1.N | 70 | 13